Computed reactions, easiest found (electronic energies, gas phase; relative to separate molecules; products apart, ions in contact; closed-shell steps only; from a machine-learned potential)

{"reactant": "C=C(C=N)P(C)F", "reactions_kcal_mol": [{"product": "CP(F)C1=CNC1", "barrier": 56.5, "reaction_energy": 18.7, "error": 0.5, "type": "ring closure (ring of 4)"}, {"product": "C=C=CN.C=PF", "barrier": 58.5, "reaction_energy": 47.8, "error": 0.5}, {"product": "C=P(F)=C(C)C=N", "barrier": 68.9, "reaction_energy": 38.1, "error": 0.5, "type": "[1,4] hydrogen shift"}, {"product": "C=PC(=C)C=N.F", "barrier": 69.3, "reaction_energy": 43.2, "error": 0.5, "type": "loss of hydrogen fluoride"}, {"product": "CP(F)C1(C)C=N1", "barrier": 70.8, "reaction_energy": 25.9, "error": 2.1}, {"product": "C#N.C=CP(C)F", "barrier": 103.7, "reaction_energy": 13.9, "error": 0.6, "type": "loss of hydrogen cyanide"}]}

* * *

{"reactant": "O=C1C=CC(=O)C(CCO)=C1.c1ccncc1", "reactions_kcal_mol": [{"product": "O=C1C=C(CCO)C(=O)[C@@H]2[C@H]1[C@H]1C=C[C@@H]2N=C1", "barrier": 19.9, "reaction_energy": -4.7, "error": 1.2, "type": "[4+2] cycloaddition"}]}

* * *

{"reactant": "NC(=O)C(N)C(=O)O", "reactions_kcal_mol": [{"product": "N/C=C(/N)O.O=C=O", "barrier": 32.7, "reaction_energy": 15.2, "error": 0.6, "type": "loss of carbon dioxide"}, {"product": "N=C=O.NC=C(O)O", "barrier": 48.4, "reaction_energy": 38.6, "error": 0.6, "type": "loss of isocyanic acid"}, {"product": "N=C(O)C(N)C(=O)O", "barrier": 49.7, "reaction_energy": 15.7, "error": 0.6, "type": "[1,3] hydrogen shift"}, {"product": "NC1C(=O)NC1(O)O", "barrier": 58.9, "reaction_energy": 23.8, "error": 0.6}, {"product": "N/C(O)=C(\\N)C(=O)O", "barrier": 63.8, "reaction_energy": 3.6, "error": 0.6, "type": "[1,3] hydrogen shift"}, {"product": "N/C(O)=C(/N)C(=O)O", "barrier": 64.2, "reaction_energy": 4.8, "error": 0.6, "type": "[1,3] hydrogen shift"}]}

* * *

{"reactant": "OOC1(O)CBCO1", "reactions_kcal_mol": [{"product": "OO[BH-]1C[O+]=C(O)C1", "barrier": 10.4, "reaction_energy": -11.1, "error": 0.6}, {"product": "OOC1=[O+]C[BH-](O)C1", "barrier": 14.6, "reaction_energy": -2.1, "error": 0.6}, {"product": "O=C(CBCO)OO", "barrier": 38.6, "reaction_energy": -5.3, "error": 0.6}, {"product": "O=C1C[BH-]([OH+]O)CO1", "barrier": 39.8, "reaction_energy": -6.7, "error": 0.6}]}

* * *

{"reactant": "C/N=C\\C(=N)F.F[C@@H]1O[C@H]2P[C@@H]12", "reactions_kcal_mol": [{"product": "C/N=C\\[C@H](F)NP1[C@H]2[C@H](F)O[C@H]21", "barrier": 56.9, "reaction_energy": -20.9, "error": 0.9, "type": "addition"}]}

* * *

{"reactant": "CC(C)(C)C(NCl)C(=O)O", "reactions_kcal_mol": [{"product": "CC(C)(C)C1N(Cl)C1(O)O", "barrier": 59.4, "reaction_energy": 34.3, "error": 0.7}, {"product": "C=C(C)C.OC(O)=CNCl", "barrier": 65.6, "reaction_energy": 45.4, "error": 0.7}, {"product": "CC(C)(C)CNCl.O=C=O", "barrier": 77.7, "reaction_energy": -4.6, "error": 0.7, "type": "loss of carbon dioxide"}, {"product": "CC(C)(C)C(NCl)=C(O)O", "barrier": 78.9, "reaction_energy": 23.8, "error": 0.7, "type": "[1,3] hydrogen shift"}, {"product": "CC(C)(C)C(=C=O)NCl.O", "barrier": 84.5, "reaction_energy": 40.8, "error": 0.7, "type": "loss of water"}, {"product": "CC(C)(C)C(O)C(=O)NCl", "barrier": 112.8, "reaction_energy": 8.3, "error": 0.7}]}

* * *

{"reactant": "NC(CO)C(=O)O", "reactions_kcal_mol": [{"product": "C=O.NC=C(O)O", "barrier": 47.4, "reaction_energy": 44.1, "error": 0.5, "type": "loss of formaldehyde"}, {"product": "NC1COC1(O)O", "barrier": 57.1, "reaction_energy": 23.1, "error": 0.5}, {"product": "C=C(N)C(=O)O.O", "barrier": 61.8, "reaction_energy": 7.2, "error": 0.5, "type": "loss of water"}, {"product": "NC1COC1=O.O", "barrier": 62.8, "reaction_energy": 23.8, "error": 0.5, "type": "loss of water"}, {"product": "OCC1NC1(O)O", "barrier": 67.7, "reaction_energy": 36.8, "error": 0.5}, {"product": "NCCO.O=C=O", "barrier": 78.2, "reaction_energy": -3.3, "error": 0.5, "type": "loss of carbon dioxide"}, {"product": "NC(CO)=C(O)O", "barrier": 78.5, "reaction_energy": 21.9, "error": 0.5, "type": "[1,3] hydrogen shift"}, {"product": "C=O.NCC(=O)O", "barrier": 87.3, "reaction_energy": 22.1, "error": 0.5, "type": "loss of formaldehyde"}, {"product": "NC(C=O)C(=O)O.[H][H]", "barrier": 96.0, "reaction_energy": 25.9, "error": 0.5, "type": "loss of hydrogen"}, {"product": "CO.N=CC(=O)O", "barrier": 112.4, "reaction_energy": 26.8, "error": 0.5, "type": "loss of methanol"}]}

* * *

{"reactant": "O=C(O)C(CO)NO", "reactions_kcal_mol": [{"product": "C=O.ONC=C(O)O", "barrier": 50.1, "reaction_energy": 48.3, "error": 0.6, "type": "loss of formaldehyde"}, {"product": "ONC1COC1(O)O", "barrier": 56.4, "reaction_energy": 23.6, "error": 0.6}, {"product": "N=C(CO)C(=O)O.O", "barrier": 57.5, "reaction_energy": -26.3, "error": 0.6, "type": "loss of water"}, {"product": "N=O.OCC=C(O)O", "barrier": 58.5, "reaction_energy": 51.2, "error": 0.6}, {"product": "O.O=C1ONC1CO", "barrier": 59.6, "reaction_energy": 21.2, "error": 0.6, "type": "loss of water"}, {"product": "O.O=C1OCC1NO", "barrier": 61.1, "reaction_energy": 22.7, "error": 0.6, "type": "loss of water"}, {"product": "[NH2+]=C(CO)C(=O)O.[OH-]", "barrier": 68.3, "reaction_energy": 24.3, "error": 0.6, "type": "loss of hydroxide"}]}

* * *

{"reactant": "O=C(O)C(O)NC(F)F", "reactions_kcal_mol": [{"product": "NC(F)F.O=CC(=O)O", "barrier": 47.2, "reaction_energy": 14.9, "error": 0.7}, {"product": "OC1(O)OC1NC(F)F", "barrier": 50.7, "reaction_energy": 30.3, "error": 0.6}, {"product": "F.O=C(O)C(O)/N=C\\F", "barrier": 53.7, "reaction_energy": 16.2, "error": 0.6, "type": "loss of hydrogen fluoride"}, {"product": "O.O=C(O)/C=N/C(F)F", "barrier": 53.8, "reaction_energy": 17.1, "error": 0.6, "type": "loss of water"}, {"product": "O.O=CNC(F)F.[C-]#[O+]", "barrier": 54.8, "reaction_energy": 13.4, "error": 0.6}]}

* * *

{"reactant": "Br.COC(=O)C1=CC(=O)C=CC1=O", "reactions_kcal_mol": [{"product": "COC(O)(Br)C1=CC(=O)C=CC1=O", "barrier": 14.1, "reaction_energy": -1.9, "error": 0.9, "type": "addition"}, {"product": "COC(=O)C1=CC(O)(Br)C=CC1=O", "barrier": 17.5, "reaction_energy": -6.4, "error": 0.9, "type": "addition"}, {"product": "COC(=O)C1=CC(=O)CC(Br)C1=O", "barrier": 41.8, "reaction_energy": -13.8, "error": 0.9, "type": "addition"}, {"product": "COC(=O)C1(Br)CC(=O)C=CC1=O", "barrier": 44.9, "reaction_energy": -13.4, "error": 2.2, "type": "addition"}]}

* * *

{"reactant": "C/C=C(\\S)C(C)(C#N)CC", "reactions_kcal_mol": [{"product": "CCC(=S)C(C)(C#N)CC", "barrier": 56.4, "reaction_energy": -1.6, "error": 0.7}, {"product": "C/C=C1\\SC(=N)C1(C)CC", "barrier": 57.8, "reaction_energy": 4.0, "error": 0.7}, {"product": "CC=C=S.CCC(C)=C=N", "barrier": 59.1, "reaction_energy": 51.4, "error": 0.7}, {"product": "C/C=C(\\S)C1(C)[C]NCC1", "barrier": 90.9, "reaction_energy": 36.6, "error": 0.7}]}

* * *

{"reactant": "CC/C(Cl)=C/N.ClC1=CCC1", "reactions_kcal_mol": [{"product": "CC[C@@](Cl)(C=N)[C@H]1CC[C@@H]1Cl", "barrier": 40.2, "reaction_energy": -28.8, "error": 0.8, "type": "addition"}]}